Easiest reactions found, calculated (electronic energies, gas phase; products apart; closed-shell steps only; from a machine-learned potential)

From COC1=NCCCC1N
→ C=C.C=N/C(=C/N)OC: barrier 68 ± 1 kcal/mol, energy change 53 ± 1 kcal/mol
→ CO[C@@]12NCCC[C@@H]1N2: barrier 76 ± 1 kcal/mol, energy change 25 ± 1 kcal/mol
→ CO/C=N/CCCC=N: barrier 94 ± 2 kcal/mol, energy change 19 ± 1 kcal/mol
→ C=CCN/C(=C/N)OC: barrier 97 ± 1 kcal/mol, energy change 36 ± 1 kcal/mol
→ C=C[C@@H](N)[C@@H](N=C)OC: barrier 100 ± 1 kcal/mol, energy change 35 ± 1 kcal/mol
→ C=N/C(OC)=C(/N)CC: barrier 108 ± 1 kcal/mol, energy change 24 ± 1 kcal/mol
→ CCC/N=C(\C=N)OC: barrier 110 ± 1 kcal/mol, energy change 18 ± 1 kcal/mol

---

From C[C@@H]1NC(=S)[C@H](F)O1
→ C[C@@H]1N=C(S)[C@H](F)O1: barrier 41 ± 1 kcal/mol, energy change 5 ± 1 kcal/mol
→ C/C=[NH+]/C(F)([S-])C=O: barrier 55 ± 1 kcal/mol, energy change 34 ± 1 kcal/mol
→ C/C=N/C(=S)C=O.F: barrier 55 ± 1 kcal/mol, energy change 27 ± 1 kcal/mol
→ C=COC(F)C(=N)S: barrier 69 ± 1 kcal/mol, energy change 30 ± 1 kcal/mol
→ C=CNC(=S)C(O)F: barrier 75 ± 1 kcal/mol, energy change 8 ± 1 kcal/mol
→ CC1NC(S)=C(F)O1: barrier 77 ± 1 kcal/mol, energy change 24 ± 1 kcal/mol
→ C.FC1OC=NC1=S: barrier 97 ± 1 kcal/mol, energy change 23 ± 1 kcal/mol

---

From O=C=N[C@@H]1[C@@H]2C[C@@H]21
→ C=C/C=C/N=C=O: barrier 44 ± 1 kcal/mol, energy change -28 ± 1 kcal/mol
→ C=C/C=C\N=C=O: barrier 46 ± 2 kcal/mol, energy change -29 ± 1 kcal/mol
→ O=C/N=C\C1C=C1: barrier 64 ± 1 kcal/mol, energy change 24 ± 1 kcal/mol